[1,5] hydrogen shift, calculated barrier and reaction energy (gas phase, electronic energies; closed-shell steps only; machine-learned potential, ±3 kJ/mol)

barrier, reaction energy in kJ/mol
CC#CC1=CNNC1N>>CC=C=C1C=NNC1N  367  -36
CC/C(N)=C\N=C(\C)Cl>>C/C=C(N)/C=N\C(C)Cl  203  46
CC(=C=N)C#CC#N>>CC(=C=CC#N)C#N  238  -87
C/C(=N\CN)C(=S)NS>>CC(/N=C/N)=C(\S)NS  294  6
CC#C/C(=N\C)SC(C)=N>>C=NC(=C=CC)SC(C)=N  207  29
BCC=C=C(N)CSS>>BC/C=C/C(=[NH2+])CS[S-]  56  -50
NC1=CSCC(CBr)=C1O>>NC1=C(O)C(CBr)=CSC1  214  5
C=C(C)C1=C(C)C(C)S1>>C=C1C(=C(C)C)SC1C  173  3